Calculated start, saddle point and product (electronic energies, gas phase; ±0.8 kcal/mol)

N#Cc1ccc(C(N)CC=O)cc1 → C=C(N)c1ccc(C#N)cc1.C=O (loss of formaldehyde)

Reactant (Å):
C 1.250 -1.043 -0.164
C 2.306 -0.060 -0.676
N 1.083 -2.094 -1.167
C -0.079 -0.360 0.061
C -0.572 -0.164 1.347
C -1.796 0.462 1.551
C -2.538 0.891 0.453
C -3.816 1.514 0.652
N -4.850 2.010 0.815
C -2.047 0.710 -0.842
C -0.825 0.086 -1.032
C 2.622 1.015 0.327
O 2.692 2.190 0.062
H 1.588 -1.430 0.805
H 1.995 0.395 -1.613
H 3.232 -0.619 -0.852
H 0.402 -2.772 -0.850
H 1.956 -2.586 -1.306
H -0.001 -0.507 2.200
H -2.181 0.612 2.550
H -2.629 1.057 -1.683
H -0.450 -0.072 -2.033
H 2.808 0.665 1.360

Transition state (Å), 57.6 kcal/mol above it:
C 1.217 -0.890 -0.175
C 2.085 -0.418 -1.274
N 1.578 -2.026 0.467
C -0.131 -0.345 0.015
C -1.029 -0.932 0.920
C -2.285 -0.392 1.120
C -2.665 0.756 0.419
C -3.969 1.316 0.626
N -5.023 1.764 0.798
C -1.783 1.348 -0.483
C -0.527 0.799 -0.694
C 2.534 0.828 -0.438
O 2.170 1.992 -0.787
H 1.947 0.443 0.601
H 1.560 -0.120 -2.176
H 2.884 -1.116 -1.509
H 1.196 -2.228 1.374
H 2.506 -2.372 0.304
H -0.767 -1.828 1.463
H -2.974 -0.851 1.812
H -2.081 2.236 -1.021
H 0.160 1.288 -1.370
H 3.551 0.650 -0.036

Product (Å), at 18.9 kcal/mol:
C 1.130 -1.167 -0.288
C 1.853 -0.913 -1.390
N 1.530 -2.079 0.691
C -0.206 -0.571 -0.064
C -1.185 -1.283 0.637
C -2.444 -0.738 0.849
C -2.735 0.538 0.366
C -4.032 1.108 0.589
N -5.079 1.569 0.771
C -1.764 1.261 -0.327
C -0.510 0.710 -0.537
C 2.860 1.829 -0.116
O 2.324 2.671 -0.792
H 2.363 1.386 0.760
H 1.451 -0.310 -2.189
H 2.828 -1.359 -1.530
H 1.325 -1.797 1.637
H 2.481 -2.396 0.594
H -0.964 -2.278 0.993
H -3.200 -1.296 1.381
H -1.990 2.255 -0.688
H 0.245 1.291 -1.047
H 3.875 1.468 -0.340

Bond lengths, start to saddle to product (Å; atoms in order): C1–H14 1.10, 1.71, 3.02; C2–C12 1.50, 1.57, 3.19; C12–H14 2.70, 1.25, 1.10


O[C@@]1(Br)OCCS[C@@H]1F → Br.O=C1OCCSC1F (loss of hydrogen bromide)

Reactant (Å):
O 2.304 -0.439 0.718
C 0.970 -0.260 0.508
Br 0.044 -0.261 2.303
O 0.781 0.953 -0.095
C -0.565 1.408 -0.283
C -1.564 0.293 -0.567
S -0.792 -1.023 -1.521
C 0.491 -1.456 -0.348
F 0.131 -2.513 0.450
H 2.631 0.321 1.210
H -0.868 1.961 0.607
H -0.495 2.084 -1.130
H -2.380 0.680 -1.174
H -1.980 -0.119 0.347
H 1.356 -1.769 -0.931

Transition state (Å), 21.1 kcal/mol above it:
O 2.155 -0.479 0.899
C 1.121 -0.240 0.183
Br 0.023 0.230 2.750
O 0.821 0.971 -0.081
C -0.553 1.386 -0.380
C -1.500 0.228 -0.533
S -0.794 -0.994 -1.655
C 0.565 -1.425 -0.585
F 0.265 -2.414 0.304
H 1.990 0.043 1.748
H -0.811 1.991 0.487
H -0.465 1.983 -1.282
H -2.428 0.583 -0.976
H -1.710 -0.232 0.430
H 1.387 -1.772 -1.217

Product (Å), at -3.9 kcal/mol:
O 1.919 -0.605 1.021
C 0.871 -0.486 0.441
Br 2.899 2.172 2.721
O 0.049 0.517 0.753
C -0.936 1.047 -0.155
C -1.622 0.017 -1.013
S -0.412 -0.897 -1.992
C 0.439 -1.545 -0.569
F -0.364 -2.435 0.127
H 2.470 0.970 2.081
H -1.651 1.548 0.491
H -0.433 1.787 -0.777
H -2.282 0.525 -1.713
H -2.208 -0.684 -0.424
H 1.330 -2.069 -0.901

Changing bonds at start, saddle and product (Å; atoms numbered as listed): O1–H10 0.96, 1.01, 1.98; C2–Br3 2.02, 2.83, 4.05; Br3–H10 2.87, 2.22, 1.43